Computed reactions, easiest found (electronic energies, gas phase; relative to separate molecules; closed-shell steps only)

C=C=CC1CC1.c1ccoc1
  C1=C[C@@H]2O[C@H]1C/C2=C\C1CC1   ΔE = -1.05 ± 0.02 eV, barrier 0.96 ± 0.02 eV
C=C=CCCl.c1ccoc1
  C=C1[C@@H]2C=C[C@@H](O2)[C@@H]1CCl   ΔE = -1.07 ± 0.03 eV, barrier 0.90 ± 0.03 eV
  ClC/C=C1\C[C@@H]2C=C[C@H]1O2   ΔE = -1.06 ± 0.03 eV, barrier 0.94 ± 0.03 eV
  C=C1[C@@H](CCl)[C@@H]2C=C[C@H]1O2   ΔE = -1.10 ± 0.03 eV, barrier 0.94 ± 0.03 eV
  C#C[C@@H](CCl)[C@H]1CC=CO1   ΔE = -0.30 ± 0.03 eV, barrier 1.83 ± 0.03 eV
  C#C[C@@H](CCl)[C@H]1C=COC1   ΔE = -0.21 ± 0.03 eV, barrier 1.93 ± 0.03 eV
  ClCC#CCC1C=COC1   ΔE = -0.25 ± 0.03 eV, barrier 1.95 ± 0.03 eV
  ClCC=C=CC1C=CCO1   ΔE = -0.17 ± 0.03 eV, barrier 2.31 ± 0.03 eV
C=C=CS.c1ccoc1
  C=C(C=S)C1C=COC1   ΔE = -1.08 ± 0.03 eV, barrier 1.28 ± 0.03 eV
  C=C(C=S)C1CC=CO1   ΔE = -1.12 ± 0.03 eV, barrier 1.30 ± 0.03 eV
  C=C=CSC1C=CCO1   ΔE = -0.17 ± 0.03 eV, barrier 1.44 ± 0.03 eV
  SC#CCC1C=COC1   ΔE = -0.30 ± 0.03 eV, barrier 1.94 ± 0.03 eV
C=C=CC(=O)O.c1ccoc1
  C=C1[C@@H](C(=O)O)[C@H]2C=C[C@@H]1O2   ΔE = -0.96 ± 0.02 eV, barrier 0.75 ± 0.02 eV
  O=C(O)/C=C1/C[C@@H]2C=C[C@H]1O2   ΔE = -1.14 ± 0.02 eV, barrier 0.99 ± 0.02 eV
  C=C=CC(=O)OC1CC=CO1   ΔE = -0.06 ± 0.02 eV, barrier 1.66 ± 0.02 eV
  O=C(O)C#CCC1CC=CO1   ΔE = -0.16 ± 0.02 eV, barrier 1.72 ± 0.02 eV
  C=C=C[C@@]1(O)O[C@@H]2C=C[C@H]1O2   ΔE = 0.94 ± 0.02 eV, barrier 1.79 ± 0.02 eV
C=C=COC.c1ccoc1
  CO/C=C1\C[C@@H]2C=C[C@H]1O2   ΔE = -1.06 ± 0.02 eV, barrier 0.87 ± 0.02 eV
  C=C1[C@@H](OC)[C@@H]2C=C[C@H]1O2   ΔE = -0.91 ± 0.02 eV, barrier 1.13 ± 0.02 eV
  C#C[C@@H](OC)[C@@H]1C=COC1   ΔE = -0.20 ± 0.02 eV, barrier 1.99 ± 0.02 eV
C=C=Cc1ccccc1.c1ccoc1
  C=C1C=C2C=CC=C[C@@H]2[C@@H]2OC=C[C@H]12   ΔE = -0.56 ± 0.02 eV, barrier 1.51 ± 0.03 eV
C=C=CP(C)C.c1ccoc1
  CP(C)/C=C1/C[C@@H]2C=C[C@H]1O2   ΔE = -0.99 ± 0.03 eV, barrier 1.40 ± 0.04 eV
  C#C[C@@H]([C@H]1C=COC1)P(C)C   ΔE = -0.14 ± 0.03 eV, barrier 2.07 ± 0.03 eV
  C=C=C(C1C=CCO1)P(C)C   ΔE = -0.24 ± 0.03 eV, barrier 2.29 ± 0.03 eV
C=C=CO.c1ccoc1
  O/C=C1\C[C@@H]2C=C[C@H]1O2   ΔE = -1.16 ± 0.02 eV, barrier 0.79 ± 0.02 eV
  O/C=C1/C[C@@H]2C=C[C@H]1O2   ΔE = -1.09 ± 0.02 eV, barrier 0.90 ± 0.02 eV
  C=C1[C@@H](O)[C@@H]2C=C[C@H]1O2   ΔE = -1.08 ± 0.02 eV, barrier 1.02 ± 0.02 eV
  C#C[C@@H](O)[C@@H]1CC=CO1   ΔE = -0.31 ± 0.02 eV, barrier 1.73 ± 0.02 eV
  OC#CCC1C=COC1   ΔE = 0.02 ± 0.02 eV, barrier 2.06 ± 0.02 eV
C=C=CC1CO1.NN
  [CH2-]/C(=C\C1CO1)[NH2+]N   ΔE = 0.79 ± 0.02 eV, barrier 1.00 ± 0.02 eV
C=C=CS(C)(=O)=O.NN
  C=C(C=S(C)(=O)[O-])[NH2+]N   ΔE = -0.33 ± 0.03 eV, barrier 0.52 ± 0.03 eV
  C=C=CS(C)(=O)(O)NN   ΔE = 2.02 ± 0.03 eV, barrier 2.33 ± 0.03 eV
C=C=CC(=C)C.NN
  C=C=CC(C)(C)NN   ΔE = -0.77 ± 0.02 eV, barrier 2.37 ± 0.03 eV
C=C=C.[N-]=[N+]=N
  C=C1CN=NN1   ΔE = -1.68 ± 0.02 eV, barrier 0.96 ± 0.02 eV
  C=C1CNN=N1   ΔE = -1.63 ± 0.02 eV, barrier 0.98 ± 0.02 eV
  C=C(C)N=[N+]=[N-]   ΔE = -1.57 ± 0.02 eV, barrier 1.14 ± 0.02 eV
  C=C([NH-])C[N+]#N   ΔE = 0.09 ± 0.02 eV, barrier 2.18 ± 0.02 eV
  C=C1CN[N+]1=[N-]   ΔE = 0.27 ± 0.02 eV, barrier 2.23 ± 0.02 eV